Isomers, calculated energies in kJ/mol (gas phase, electronic energies; best shapes found; ±1.8 kJ/mol)

NC(N)NC=S  0
NC(N)/N=C/S  50
N[C@@H]1N[C@@H]([S-])[NH2+]1  159